Computed reactions, easiest found (gas phase, electronic energies; products apart, ions in contact; ±0.7 kcal/mol)

Start: O=C(Br)SC1(NO)CCO1

| product | reaction energy (kcal/mol) | barrier (kcal/mol) | kind |
|---|---|---|---|
| O/[NH+]=C1\CCO1.O=C([S-])Br | 14.1 | 15.1 | dissociation |
| O/N=C1/CCO1.OC(=S)Br | 18.2 | 16.0 |  |
| O/N=C1\CCO1.OC(=S)Br | 18.9 | 18.1 |  |
| O=C(Br)OCCC(=S)NO | -25.8 | 30.1 |  |
| O=C(Br)S/C(CCO)=N\O | -17.2 | 47.5 |  |
| C=C.O=C(Br)SC(=O)NO | 0.0 | 58.0 | retro-[2+2] cycloaddition |
| O=C(Br)SC1(O)CCON1 | -18.2 | 67.6 |  |